Calculated reactions and barriers (gas phase, no zero-point energy; reactants and products apart; closed-shell steps only)

C(C=[CH2:3])=[CH2:2].CC(C)[SiH2:1]Cl → CC(C)[SiH:1](Cl)[CH2:2]/C=C/[CH3:3] (addition): broken Si1–H4; formed Si1–C2, H4–C3; barrier 208 ± 3 kJ/mol, ΔE = -138 ± 3 kJ/mol

C=C[CH:3]=[CH2:2].CC(C)[SiH2:1]Cl → C=C[CH2:3][CH2:2][SiH:1](Cl)C(C)C (addition): broken Si1–H4; formed Si1–C2, H4–C3; barrier 234 ± 3 kJ/mol, ΔE = -123 ± 3 kJ/mol

C(C=[CH2:3])=[CH2:2].CC([SiH2]Cl)[CH3:1] → CC([SiH2]Cl)[CH2:1][CH2:3]/C=C\[CH3:2] (addition): broken C1–H4; formed C1–C3, H4–C2; barrier 236 ± 9 kJ/mol, ΔE = -85 ± 3 kJ/mol

C=C[CH:2]=C.CC(C)[SiH2:1]Cl → C=C[C:2](=C)[SiH:1](Cl)C(C)C.[H:3][H:4] (exchange): broken Si1–H3, C2–H4; formed Si1–C2, H3–H4; barrier 301 ± 3 kJ/mol, ΔE = 12 ± 3 kJ/mol

COC(=O)[SiH2:1]Cl.c1c[cH:3]o[cH:2]1 → COC(=O)[Si@@H:1](Cl)[C@@H:2]1C=C[CH2:3]O1 (addition): broken Si1–H4; formed Si1–C2, H4–C3; barrier 135 ± 3 kJ/mol, ΔE = -36 ± 3 kJ/mol

O=[N+]([O-])[SiH2:1][Cl:2].[BH3:3] → O=[N+]([O-])[SiH3:1].[Cl:2][BH2:3] (exchange): broken Si1–Cl2, B3–H4; formed Si1–H4, Cl2–B3; barrier 39 ± 2 kJ/mol, ΔE = -7 ± 2 kJ/mol

C[C:1](C[SiH2]Cl)=[O:2].c1c[cH:4]o[cH:3]1 → C[C@@:1]1(C[SiH2]Cl)[O:2][C@@H:4]2C=C[C@H:3]1O2 ([4+2] cycloaddition): formed C1–C3, O2–C4; barrier 136 ± 3 kJ/mol, ΔE = 33 ± 3 kJ/mol

CC(=O)C[SiH2:1]Cl.c1c[cH:3]o[cH:2]1 → CC(=O)C[Si@@H:1](Cl)[C@@H:3]1C=C[CH2:2]O1 (addition): broken Si1–H4; formed Si1–C3, H4–C2; barrier 147 ± 3 kJ/mol, ΔE = -37 ± 3 kJ/mol

Cl[SiH2]CC([CH3:1])=[O:2].c1c[cH:3][cH:4]o1 → Cl[SiH2]CC(=[CH2:1])[O:2][CH:4]1OC=C[CH2:3]1 (addition): broken C1–H5; formed O2–C4, H5–C3; barrier 200 ± 3 kJ/mol, ΔE = 35 ± 3 kJ/mol

Cl[SiH2]CC([CH3:1])=[O:2].c1c[cH:3][cH:4]o1 → Cl[SiH2]CC(=[CH2:1])[O:2][CH:3]1C=CO[CH2:4]1 (addition): broken C1–H5; formed O2–C3, H5–C4; barrier 204 ± 3 kJ/mol, ΔE = 55 ± 3 kJ/mol

CC(=O)C[SiH2:1]Cl.c1c[cH:2][cH:3]o1 → CC(=O)C[Si@@H:1](Cl)[C@H:3]1OC=C[CH2:2]1 (addition): broken Si1–H4; formed Si1–C3, H4–C2; barrier 233 ± 3 kJ/mol, ΔE = -47 ± 3 kJ/mol

O=C(C[SiH2]Cl)[CH3:1].c1c[cH:3]o[cH:2]1 → O=C(C[SiH2]Cl)[CH2:1][CH:2]1C=C[CH2:3]O1 (addition): broken C1–H4; formed C1–C2, H4–C3; barrier 259 ± 3 kJ/mol, ΔE = -14 ± 3 kJ/mol

C[C@@H](Br)C([C@H:3](C)[S:2][CH3:1])=[O:4] → CC(Br)/C(=[CH:3]\C)[OH:4].[CH2:1]=[S:2] (fragmentation): broken C1–H5, S2–C3; formed O4–H5; barrier 193 ± 3 kJ/mol, ΔE = 158 ± 3 kJ/mol

C[C@@H](Br)C([C@H:3](C)[S:2][CH3:1])=[O:4] → CC(Br)/C(=[CH:3]/C)[OH:4].[CH2:1]=[S:2] (fragmentation): broken C1–H5, S2–C3; formed O4–H5; barrier 200 ± 3 kJ/mol, ΔE = 149 ± 3 kJ/mol

CS[C@H](C)C(=O)[C@H:1]([CH3:2])[Br:3] → CSC(C)C(=O)[CH:1]=[CH2:2].[BrH:3] (loss of hydrogen bromide): broken C1–Br3, C2–H4; formed Br3–H4; barrier 247 ± 3 kJ/mol, ΔE = 85 ± 3 kJ/mol

CS[C@H:1](C)C([C@H](C)Br)=[O:2] → CS/[C:1](C)=C(\C(C)Br)[OH:2] ([1,3] hydrogen shift): broken C1–H3; formed O2–H3; barrier 291 ± 3 kJ/mol, ΔE = 32 ± 3 kJ/mol

CS[C@H](C)C(=[O:1])[C@H:2](C)Br → CSC(C)/C([OH:1])=[C:2](\C)Br ([1,3] hydrogen shift): broken C2–H3; formed O1–H3; barrier 298 ± 3 kJ/mol, ΔE = 42 ± 3 kJ/mol

CS[C@H](C)C(=O)[C@H:1]([CH3:2])[Br:3] → CSC(C)C(=O)[CH2:1][CH2:2][Br:3] (rearrangement): broken C1–Br3, C2–H4; formed C1–H4, C2–Br3; barrier 308 ± 3 kJ/mol, ΔE = -2 ± 3 kJ/mol

Fc1ccc([SiH2:1]Cl)cc1.[FH:2] → Fc1ccc([SiH:1](Cl)[F:2])cc1.[H:3][H:4] (exchange): broken Si1–H3, F2–H4; formed Si1–F2, H3–H4; barrier 134 ± 3 kJ/mol, ΔE = -128 ± 3 kJ/mol

Fc1cc[c:2]([SiH2:1]Cl)cc1.[FH:3] → Cl[SiH2:1][F:3].Fc1cc[cH:2]cc1 (exchange): broken Si1–C2, F3–H4; formed Si1–F3, C2–H4; barrier 151 ± 3 kJ/mol, ΔE = -136 ± 3 kJ/mol

Fc1cc[c:2]([SiH2:1]Cl)[cH:3]c1.[FH:4] → FC1=C[CH2:3][C@@H:2]([Si@@H:1](Cl)[F:4])C=C1 (two become one): broken Si1–H5, F4–H6; formed Si1–F4, C2–H5, C3–H6; barrier 217 ± 3 kJ/mol, ΔE = -125 ± 3 kJ/mol

Fc1cc[c:1]([SiH2]Cl)[cH:2]c1.[FH:3] → FC1=C[C@@H:2]([F:3])[C@H:1]([SiH2]Cl)C=C1 (addition): broken F3–H4; formed C1–H4, C2–F3; barrier 247 ± 3 kJ/mol, ΔE = 80 ± 3 kJ/mol

Fc1ccc([SiH2]Cl)[cH:1][cH:2]1.[FH:3] → FC1=CC=C([SiH2]Cl)[CH:1]([F:3])[CH2:2]1 (addition): broken F3–H4; formed C1–F3, C2–H4; barrier 260 ± 3 kJ/mol, ΔE = 76 ± 3 kJ/mol

CON(S)C[SH:1].N[C:2]12N[C:3]1=C2Cl → CON(S)C[S:1][CH:3]1N[C:2](N)=C1Cl (two become one): broken S1–H4, C2–C3; formed S1–C3, H4–C3; barrier 40 ± 4 kJ/mol, ΔE = -255 ± 4 kJ/mol

CON(S)[CH2:1]S.N[C:2]12N[C:3]1=C2Cl → CON(S)[C@H:1](S)[C@@H:3]1N[C:2](N)=C1Cl (two become one): broken C1–H4, C2–C3; formed C1–C3, H4–C3; barrier 86 ± 4 kJ/mol, ΔE = -280 ± 4 kJ/mol

C[O:1][N:2](CS)[SH:3].N[C:4]12N[C:5]1=C2Cl → C[OH:1].N[C:4]1=C(Cl)[C:5]N1.SC[N:2]=[S:3] (loss of methanol): broken O1–N2, S3–H6, C4–C5; formed O1–H6; barrier 150 ± 4 kJ/mol, ΔE = 1 ± 4 kJ/mol

C=CC[P:1]1=[NH+:2][C:3]=1[O-] → C=CC[P:1]=[NH:2].[O+]#[C-:3] (retro-[2+1] cycloaddition): broken P1–C3, N2–C3; barrier 104 ± 2 kJ/mol, ΔE = -9 ± 2 kJ/mol

[O-][C:5]1=[P:3](C[CH:2]=[CH2:1])=[NH+:4]1 → O=[C:5]=[N:4][P:3]1C[CH:2]1[CH3:1] (rearrangement): broken P3–C5, N4–H6; formed C1–H6, C2–P3; barrier 118 ± 2 kJ/mol, ΔE = -153 ± 2 kJ/mol

[O-][C:5]1=[P:3]([CH2:2]C=[CH2:1])=[NH+:4]1 → [O-][C:5]#[P:3]=[NH+:4][CH2:1]C=[CH2:2] (rearrangement): broken C2–P3, N4–C5; formed C1–N4; barrier 149 ± 2 kJ/mol, ΔE = -9 ± 2 kJ/mol

C=CC[P:1]1=[NH+:2][C:3]=1[O-] → C=CC[PH:1][N:2]=[C:3]=O (rearrangement): broken P1–C3, N2–H4; formed P1–H4; barrier 166 ± 2 kJ/mol, ΔE = -125 ± 2 kJ/mol

C=C[CH2:1][P:2]1=C([O-])[NH+:3]=1 → C=C/[CH:1]=[P:2]/C(=O)[NH2:3] (rearrangement): broken C1–H4, P2–N3; formed N3–H4; barrier 203 ± 2 kJ/mol, ΔE = -69 ± 2 kJ/mol

C(=[CH2:1])[CH2:2][P:3]1=[NH+]C=1[O-:4] → C([CH2:1][O:4]C1=[P:3]N1)=[CH2:2] ([3,3] sigmatropic shift): broken C2–P3; formed C1–O4; barrier 233 ± 2 kJ/mol, ΔE = 155 ± 2 kJ/mol

[BH3:5].[SiH2:1]([Cl:2])[S:3][CH3:4] → [CH4:4].[Cl:2][BH2:5].[SiH2:1]=[S:3] (loss of methane): broken Si1–Cl2, S3–C4, B5–H6; formed Cl2–B5, C4–H6; barrier 271 ± 2 kJ/mol, ΔE = 52 ± 1 kJ/mol

CC(=C(C)[CH3:2])C(O)=[CH2:1] → CC(/C(C)=C(/O)[CH3:1])=[CH2:2] ([1,5] hydrogen shift): broken C2–H3; formed C1–H3; barrier 158 ± 2 kJ/mol, ΔE = -5 ± 1 kJ/mol

CC(C(O)=[CH2:1])=[C:2](C)C → CC1=C(O)[CH2:1][C:2]1(C)C (ring closure (ring of 4)): formed C1–C2; barrier 176 ± 1 kJ/mol, ΔE = 13 ± 1 kJ/mol

C[C:3](C(=[CH2:1])[OH:2])=[C:4](C)C → C[C:3]1([CH:4](C)C)C(=[O:2])[CH2:1]1 (rearrangement): broken O2–H5; formed C1–C3, C4–H5; barrier 227 ± 1 kJ/mol, ΔE = 54 ± 1 kJ/mol

CC(C)=C(C)[C:2](=[CH2:1])[OH:3] → CC(C)=C(C)[C:2]#[CH:1].[OH2:3] (loss of water): broken C1–H4, C2–O3; formed O3–H4; barrier 338 ± 1 kJ/mol, ΔE = 107 ± 1 kJ/mol

O=C[SiH2:1]Cl.[CH2:2]=[PH:3] → O=C[SiH:1](Cl)[CH2:2][PH2:3] (addition): broken Si1–H4; formed Si1–C2, H4–P3; barrier 72 ± 2 kJ/mol, ΔE = -157 ± 2 kJ/mol

O=[CH:2][SiH2:1]Cl.[CH2:3]=[PH:4] → Cl[SiH2:1][CH2:3][PH2:4].[O+]#[C-:2] (exchange): broken Si1–C2, C2–H5; formed Si1–C3, H5–P4; barrier 75 ± 2 kJ/mol, ΔE = -168 ± 2 kJ/mol

O=[CH:1][SiH2]Cl.[CH2:2]=[PH:3] → O=[C:1]([SiH2]Cl)[CH2:2][PH2:3] (addition): broken C1–H4; formed C1–C2, H4–P3; barrier 85 ± 2 kJ/mol, ΔE = -146 ± 2 kJ/mol

Cl[SiH2:1][CH:2]=[O:3].[CH2:4]=[PH:5] → Cl[SiH2:1][O:3][CH:2]1[CH2:4][PH:5]1 (two become one): broken Si1–C2; formed Si1–O3, C2–C4, C2–P5; barrier 119 ± 9 kJ/mol, ΔE = -216 ± 2 kJ/mol

Cl[SiH2:1]C=[O:2].[CH2:3]=[PH:4] → Cl/[SiH:1]=C/[O:2][CH2:3][PH2:4] (addition): broken Si1–H5; formed O2–C3, H5–P4; barrier 150 ± 2 kJ/mol, ΔE = 52 ± 2 kJ/mol

CC(=[S:1])[C@H:2]1OC[C@@:3]1(C)[NH2:4] → C/C([SH:1])=[CH:2]/OC[C:3](C)=[NH:4] (rearrangement): broken C2–C3, N4–H5; formed S1–H5; barrier 74 ± 3 kJ/mol, ΔE = -15 ± 3 kJ/mol

CC(=[S:1])[C@H:2]1OC[C@@:3]1(C)[NH2:4] → C/C([SH:1])=[CH:2]\OC[C:3](C)=[NH:4] (rearrangement): broken C2–C3, N4–H5; formed S1–H5; barrier 127 ± 3 kJ/mol, ΔE = -10 ± 3 kJ/mol

CC(=[S:1])[C@H:2]1OC[C@:3]1(N)[CH3:4] → C/C([SH:1])=[CH:2]\OC[C:3](N)=[CH2:4] (rearrangement): broken C2–C3, C4–H5; formed S1–H5; barrier 131 ± 3 kJ/mol, ΔE = 0 ± 3 kJ/mol

C[C@@]1([NH2:3])CO[C@@H]1[C:1](C)=[S:2] → C[C@@]12CO[C@@H]1[C@@:1](C)([SH:2])[NH:3]2 (rearrangement): broken N3–H4; formed C1–N3, S2–H4; barrier 160 ± 3 kJ/mol, ΔE = 52 ± 3 kJ/mol

CC(=[S:1])[C@H:2]1OC[C@@]1(C)N → C/C([SH:1])=[C:2]1\OCC1(C)N ([1,3] hydrogen shift): broken C2–H3; formed S1–H3; barrier 236 ± 3 kJ/mol, ΔE = 0 ± 3 kJ/mol

CC(=S)[C@H:1]1[O:2][CH2:3][C@@:4]1(C)N → CC(=S)/[CH:1]=[C:4](/C)N.[O:2]=[CH2:3] (retro-[2+2] cycloaddition): broken C1–O2, C3–C4; barrier 294 ± 3 kJ/mol, ΔE = -23 ± 3 kJ/mol